Lowest calculated barriers found (gas phase, no zero-point energy; products apart; machine-learned potential, ±0.03 eV)

{
 "reactant": "CC(CN)C(=O)C(=O)F",
 "reactions_ev": [
  {
   "product": "CC1CNC(=O)C1=O.F",
   "barrier": 1.07,
   "reaction_energy": -0.22,
   "type": "loss of hydrogen fluoride"
  },
  {
   "product": "C[C@H]1CN[C@@](O)(F)C1=O",
   "barrier": 1.55,
   "reaction_energy": -0.23
  },
  {
   "product": "C/C=C(\\O)C(=O)F.C=N",
   "barrier": 1.79,
   "reaction_energy": 1.0
  },
  {
   "product": "C/C(CN)=C(/O)C(=O)F",
   "barrier": 2.09,
   "reaction_energy": 0.09
  },
  {
   "product": "CC1CNC1=O.F.[C-]#[O+]",
   "barrier": 2.09,
   "reaction_energy": 0.54
  },
  {
   "product": "C/C=C/N.O=CC(=O)F",
   "barrier": 2.43,
   "reaction_energy": 1.24
  },
  {
   "product": "CC1CNC1=O.O=CF",
   "barrier": 2.83,
   "reaction_energy": 0.45
  }
 ]
}